[4+2] cycloaddition, calculated (gas phase, electronic energies; relative to separate molecules; ±3 kJ/mol)

(barrier, reaction energy; kJ/mol)
C=C=C1CCO1.C=NC(O)=S | OC1=NC/C(=C2/CCO2)CS1 | 36 | -245
C=C=C1CCO1.C=NC(O)=S | OC1=NCC/C(=C2\CCO2)S1 | 53 | -249
C=C1C/C1=C/C.C=NC(=S)SN | C/C=C1/CC12CN=C(SN)SC2 | 72 | -207
CC=C=CN=O.Cc1coc(Cl)n1 | C/C=C1\C=NO[C@]2(C)N=C(Cl)O[C@H]12 | 78 | -217
C=C(P)C#CBr.C=C1[SiH2]C1F | F[C@H]1[SiH2][C@@]12CC(P)=C=C(Br)C2 | 83 | -143
C=C(P)C#CBr.C=C1[SiH2]C1F | F[C@H]1[SiH2][C@]12CC(P)=C=C(Br)C2 | 88 | -143
C=C(P)C#CBr.C=C1[SiH2]C1F | F[C@H]1[SiH2][C@@]12CCC(P)=C=C2Br | 88 | -146
C=C=C1OOC1=C=O.O=C(F)C(O)Cl | C=C1O[C@](F)([C@@H](O)Cl)C(=O)C2=C1OO2 | 96 | -187
C=C(C=S)CN.CS/N=C(/C)Cl | CSN1CC(CN)=CSC1(C)Cl | 99 | -93
C=C/C=C1\CO1.[O-]/C=C1/C2=N[NH+]21 | C1=CC2(CO2)C(C2=C3[N-][NH+]32)OC1 | 137 | -129
C=NC(=S)C=N.O=C(Br)CCBr | N=CC1=NCC(Br)(CCBr)OS1 | 138 | -44
C#CC(=N)OC.CCN=C=S | CCN1C=C=C(OC)NC1=S | 180 | -82